Computed reactant, transition state and product (gas phase, no zero-point energy; machine-learned potential, ±3 kJ/mol)

CN1C[C@H](Br)[C@H](P(C)C#N)S1 → Br.CN1C=CC(P(C)C#N)S1 (loss of hydrogen bromide)

21
reactant, positions in Å
C 0.235 1.790 -2.540
N 1.082 1.146 -1.534
C 0.744 1.515 -0.165
C -0.518 0.725 0.202
Br -0.953 1.008 2.076
C -0.326 -0.726 -0.275
P 0.284 -2.142 0.751
C -1.068 -2.500 1.935
C 1.444 -1.296 1.810
N 2.280 -0.840 2.474
S 1.002 -0.561 -1.562
H 0.389 2.867 -2.473
H -0.832 1.572 -2.422
H 0.546 1.455 -3.525
H 0.571 2.587 -0.093
H 1.561 1.232 0.496
H -1.377 1.140 -0.316
H -1.250 -1.084 -0.730
H -0.714 -3.280 2.608
H -1.899 -2.908 1.358
H -1.402 -1.640 2.504

21
transition state, 245 kJ/mol above the reactant
C 0.539 1.558 -2.735
N 1.120 1.215 -1.431
C 0.234 1.595 -0.357
C -0.602 0.537 0.082
Br 0.432 1.263 2.672
C -0.201 -0.788 -0.409
P -0.079 -2.286 0.724
C -1.351 -1.919 1.985
C 1.394 -1.906 1.645
N 2.399 -1.894 2.226
S 1.404 -0.465 -1.238
H 0.428 2.640 -2.786
H -0.439 1.089 -2.895
H 1.221 1.240 -3.518
H -0.178 2.596 -0.432
H 0.761 1.626 0.747
H -1.471 0.688 0.706
H -0.993 -1.097 -1.110
H -1.297 -2.707 2.735
H -2.332 -1.970 1.511
H -1.194 -0.952 2.462

21
product, 38 kJ/mol relative to the reactant
C 0.965 1.718 -2.818
N 1.004 0.907 -1.600
C 0.112 1.326 -0.606
C -0.732 0.434 -0.087
Br 0.243 1.983 3.374
C -0.610 -0.951 -0.641
P -0.054 -2.286 0.542
C -1.361 -2.187 1.833
C 1.181 -1.315 1.397
N 1.975 -0.708 1.987
S 0.694 -0.782 -1.911
H 1.180 2.750 -2.541
H -0.008 1.666 -3.315
H 1.738 1.379 -3.501
H 0.173 2.365 -0.313
H 1.143 1.001 2.863
H -1.415 0.667 0.717
H -1.546 -1.319 -1.070
H -1.066 -2.811 2.675
H -2.277 -2.598 1.410
H -1.538 -1.173 2.183

Changing bonds at start, saddle and product (Å; atoms numbered as listed): C3–H16 1.09, 1.22, 3.63; C4–Br5 1.94, 2.88, 3.91; Br5–H16 2.98, 1.99, 1.43


COC/C(C)=C/C(N)O → COC/C(C)=C/C=O.N (loss of ammonia)

22
reactant, positions in Å
C -2.997 1.711 -1.010
O -2.027 0.706 -0.840
C -0.779 1.254 -0.457
C 0.225 0.149 -0.346
C 0.407 -0.663 -1.592
C 0.872 -0.038 0.809
C 1.915 -1.073 1.099
N 1.388 -2.162 1.908
O 2.977 -0.445 1.806
H -3.921 1.224 -1.310
H -3.165 2.260 -0.079
H -2.697 2.424 -1.785
H -0.875 1.787 0.495
H -0.455 1.977 -1.219
H 1.211 -1.389 -1.511
H 0.617 -0.008 -2.439
H -0.518 -1.193 -1.823
H 0.645 0.606 1.652
H 2.331 -1.475 0.175
H 0.409 -2.030 2.117
H 1.494 -3.055 1.452
H 3.089 -0.975 2.599

22
transition state, 166 kJ/mol above the reactant
C -3.022 1.691 -1.037
O -2.042 0.694 -0.861
C -0.801 1.257 -0.480
C 0.223 0.167 -0.382
C 0.397 -0.642 -1.632
C 0.906 0.011 0.757
C 2.033 -0.940 1.023
N 1.561 -2.051 2.030
O 3.024 -0.458 1.804
H -3.941 1.194 -1.333
H -3.193 2.244 -0.108
H -2.726 2.400 -1.816
H -0.898 1.782 0.476
H -0.489 1.990 -1.238
H 1.200 -1.370 -1.556
H 0.609 0.016 -2.476
H -0.529 -1.165 -1.865
H 0.699 0.671 1.595
H 2.351 -1.470 0.116
H 0.625 -1.929 2.398
H 1.707 -3.006 1.725
H 2.454 -1.497 2.561

22
product, 7 kJ/mol relative to the reactant
C -3.033 1.821 -0.926
O -2.011 0.878 -0.694
C -0.757 1.506 -0.556
C 0.308 0.464 -0.384
C 0.296 -0.632 -1.403
C 1.185 0.588 0.627
C 2.314 -0.310 0.879
N 1.422 -3.088 1.706
O 2.988 -0.239 1.890
H -3.965 1.272 -1.021
H -3.114 2.528 -0.095
H -2.849 2.382 -1.847
H -0.762 2.192 0.298
H -0.539 2.095 -1.459
H 1.059 -1.384 -1.231
H 0.423 -0.213 -2.402
H -0.679 -1.118 -1.385
H 1.074 1.393 1.344
H 2.539 -1.068 0.120
H 0.636 -2.653 2.169
H 1.360 -4.079 1.899
H 2.251 -2.745 2.176

Changing bonds at start, saddle and product (Å; atoms numbered as listed): C7–N8 1.45, 1.57, 3.03; O9–H22 0.96, 1.41, 2.63; N8–H22 2.19, 1.18, 1.01